Calculated reactions (electronic energies, gas phase; relative to separate molecules; closed-shell steps only; machine-learned potential)

reaction, barrier (kJ/mol)
Br.NC(=O)C1CS1 -> N[C@](O)(Br)[C@@H]1CS1 | 38 ± 2
Br.NC(=O)C1CS1 -> NC(=O)C(S)CBr | 161 ± 2
Br.NC(=O)C1CS1 -> CC(SBr)C(N)=O | 244 ± 2
Br.NC(=O)C1CS1 -> N/C([O-])=C\[SH+]CBr | 286 ± 2
C=C(F)CS.CNSC=C=O -> C=C(F)CSC(=O)CSNC | 158 ± 3
C=C(F)CS.CNSC=C=O -> CNSCC(=O)C/C(F)=C\S | 166 ± 3
C=C(F)CS.CNSC=C=O -> CNSCC(=O)C/C(F)=C/S | 172 ± 3
C=C(F)CS.CNSC=C=O -> CN(SC=C=O)C(C)(F)CS | 214 ± 3
C#N.CC(C)(C)C1CS1 -> CC(C)(C)[C@H]1S[C@H]1C=N | 390 ± 3
CN(C)C.c1coc(C2CS2)c1 -> C=C([S-])c1ccco1.C[NH+](C)C | 201 ± 9
NC(=O)C(=O)N1COC=C1Cl -> N=C(O)C(=O)N1COC=C1Cl | 223 ± 3
NC(=O)C(=O)N1COC=C1Cl -> N=C1O[C@H]2OCN(C1=O)[C@@H]2Cl | 319 ± 3
CC1=NC([SiH3])N=C(O)O1 -> CC#N.O=C(O)/N=C/[SiH3] | 132 ± 3
CC1=NC([SiH3])N=C(O)O1 -> CC#N.O=C(O)/N=C\[SiH3] | 135 ± 3
CC1=NC([SiH3])N=C(O)O1 -> CC1=NC([SiH3])NC(=O)O1 | 153 ± 3
CC1=NC([SiH3])N=C(O)O1 -> C/C(O)=N/C([SiH3])N=C=O | 204 ± 3
B.c1cc(C2CS2)ccn1 -> B[C@H]1C=NCC=C1[C@H]1CS1 | 122 ± 3
B.c1cc(C2CS2)ccn1 -> B[C@H]1C=NCC=C1[C@@H]1CS1 | 125 ± 3
B.c1cc(C2CS2)ccn1 -> B[C@H]1C=C([C@H]2CS2)CC=N1 | 153 ± 3
CC1=CSCC1.CNSCS -> CNSCS[C@H]1SCC[C@@H]1C | 168 ± 3
CC1=CSCC1.CNSCS -> CNSCSC1(C)CCSC1 | 193 ± 3
CCCC(C)(O)OCC -> CCCC(C)=O.CCO | 184 ± 2
CCCC(C)(O)OCC -> C=C(CCC)OCC.O | 268 ± 2
CCCC(C)(O)OCC -> CC/C=C(/C)OCC.O | 279 ± 2
CCCC(C)(O)OCC -> C=C(O)CCC.CCO | 282 ± 2
CCCC(C)(O)OCC -> C.CCCC(=O)OCC | 334 ± 2
CC(N)CC=O.CN(N)O -> C[C@H](N)C[C@@H](O)ON(C)N | 184 ± 3
C=CN(C)C.NCC1CS1 -> C[N+](C)=CCCC([S-])CN | 105 ± 3
C=CN(C)C.NCC1CS1 -> CN(C)[C@H]1CC[C@@H](CN)S1 | 211 ± 3
C=CN(C)C.NCC1CS1 -> CN(C)CCNCC1CS1 | 255 ± 3
CC(=C/O)/N=N\C=C\CCO -> C/C(C=O)=N/N/C=C/CCO | 122 ± 3
CC(=C/O)/N=N\C=C\CCO -> CC1=NN=C[C@H](CCO)[C@H]1O | 141 ± 3